Calculated reactions, lowest barriers found (gas phase, no zero-point energy; reactants and products apart; closed-shell steps only)

reaction, barrier, reaction energy (kcal/mol)
C=C([C@@H](C)N)[C@]1(O)CNN1>>C=C(C(=O)CNN)C(C)N,37.6 ± 0.7,-11.4 ± 0.7
C=C([C@@H](C)N)[C@]1(O)CNN1>>C[C@H]1N[C@]1(C)[C@]1(O)CNN1,84.4 ± 0.7,7.5 ± 0.7
C=C([C@@H](C)N)[C@]1(O)CNN1>>C[C@@H](N)[C@@]1(C)N2NC[C@]21O,84.8 ± 0.7,12.9 ± 0.7
CC#CC(C)(F)CC>>C=C(C#CC)CC.F,58.0 ± 0.6,13.1 ± 0.6
CC#CC(C)(F)CC>>CC#C/C(C)=C/C.F,58.9 ± 0.6,11.9 ± 0.6
CC#CC(C)(F)CC>>CCC1(C)C(C)=C1F,74.3 ± 0.6,26.4 ± 0.6
CC#CC(C)(F)CC>>CC1=CC(C)(F)CC1,78.8 ± 0.6,-30.9 ± 0.6
CC#CC(C)(F)CC>>C=C(F)C#CC.CC,120.2 ± 0.6,25.7 ± 0.6
NC1=CCOC1.OC1CNSN1>>N[C@@]1(N2SNC[C@H]2O)CCOC1,41.3 ± 0.8,-19.1 ± 0.9
NC1=CCOC1.OC1CNSN1>>N[C@@H]1COC[C@H]1N1C[C@H](O)NS1,56.1 ± 2.2,-13.5 ± 0.9
C/C=C(/N)N=O.O=C1CC1CF>>C[C@@H]1C(=O)[C@H](CF)C[C@]1(N)N=O,19.9 ± 0.8,-62.4 ± 0.8
O=C1COC(O)=C1CO>>C=C1C(=O)COC1=O.O,25.7 ± 0.4,4.3 ± 0.4
O=C1COC(O)=C1CO>>O=C(O)/C(CO)=C1\CO1,45.5 ± 0.4,26.9 ± 0.4
O=C1COC(O)=C1CO>>O=C=C(CO)C(=O)CO,57.3 ± 0.4,17.0 ± 0.4
O=C1COC(O)=C1CO>>O=C1COC(=O)C1CO,66.8 ± 0.4,-6.2 ± 0.4
O=C1COC(O)=C1CO>>OC1=C2COC2(O)CO1,70.2 ± 0.4,46.5 ± 0.4
O=C1COC(O)=C1CO>>OCc1c(O)coc1O,78.2 ± 0.4,14.7 ± 0.4
O=C1COC(O)=C1CO>>C=O.O=C1C=C(O)OC1,86.0 ± 0.4,24.0 ± 0.4
C=CC(OC(C)=N)c1ccc(C(F)(F)F)cc1>>C=C/C=C1/C=CC(C(F)(F)F)=CC1NC(C)=O,46.9 ± 1.2,7.2 ± 1.2
CSCC(C)CS>>C=C(C)CSC.S,73.7 ± 0.5,17.8 ± 0.5
CSCC(C)CS>>C.CC(C=S)CS,78.9 ± 2.1,17.4 ± 0.5
CSCC(C)CS>>C=S.CCCSC,82.0 ± 0.5,27.9 ± 0.5
CSCC(C)CS>>C.C/C(=C/S)CS,84.1 ± 2.1,15.9 ± 0.5
CSCC(C)CS>>C/C=C/S.CSC,85.4 ± 2.1,23.2 ± 0.5
COC(C)(C=O)CCl>>C/C(=C/O)CCl.C=O,61.8 ± 0.6,17.1 ± 0.6
COC(C)(C=O)CCl>>C=C(C=O)CCl.CO,68.0 ± 0.6,14.6 ± 0.6
COC(C)(C=O)CCl>>C/C(C=O)=C\Cl.CO,70.0 ± 0.6,11.9 ± 0.6
COC(C)(C=O)CCl>>C=O.C=[O+][C-](C)CCl,71.9 ± 0.6,70.8 ± 0.6
COC(C)(C=O)CCl>>CCl.COC(C)=C=O,78.7 ± 0.6,33.3 ± 0.6
COC(C)(C=O)CCl>>C.COC(=C=O)CCl,80.0 ± 0.6,30.2 ± 0.6
NCC(S)C[SiH2]NN>>CC(S)CN[SiH2]NN,57.6 ± 0.6,-16.6 ± 0.6
NCC(S)C[SiH2]NN>>CC(CN)S[SiH2]NN,65.3 ± 0.6,-17.6 ± 0.6
NCC(S)C[SiH2]NN>>CN.NN[SiH2]CC=S,74.6 ± 0.6,22.1 ± 0.6
NCC(S)C[SiH2]NN>>C[C@@H](S)C[Si@@H](N)NN,76.4 ± 0.6,-31.9 ± 0.6
C=C=C=C(C)CSCO>>C=C=CC(=C)C.OC=S,40.4 ± 0.6,-0.5 ± 0.6
C=C=C=C(C)CSCO>>C=C=CC1(C)CSCO1,52.2 ± 0.6,-17.5 ± 0.6
C=C=C=C(C)CSCO>>C=C=C=C(C)CS.C=O,55.0 ± 0.6,20.2 ± 0.6
C=C=C=C(C)CSCO>>C=C(C#CC)CSCO,67.7 ± 0.6,-9.7 ± 0.6
C=C=C=C(C)CSCO>>C=C=C1OCSCC1C,70.6 ± 0.6,-14.2 ± 0.6
C[C@@H]1C[C@H]1C1CC1>>C=CC[C@@H]1C[C@H]1C,69.2 ± 2.0,-5.9 ± 0.3
C[C@@H]1C[C@H]1C1CC1>>C/C=C/CC1CC1,70.7 ± 2.0,-6.4 ± 0.3
C[C@@H]1C[C@H]1C1CC1>>CC/C=C/C1CC1,71.0 ± 2.0,-7.1 ± 0.3
C[C@@H]1C[C@H]1C1CC1>>C=CCCC1CC1,73.6 ± 0.3,-4.3 ± 0.3
C[C@@H]1C[C@H]1C1CC1>>C=CC(C)C1CC1,79.7 ± 2.0,-5.4 ± 0.3
BrC1OCC2=C1C2>>Br.C1=C2CC2=CO1,26.9 ± 0.6,12.5 ± 0.6
BrC1OCC2=C1C2>>C=C1CC1(Br)C=O,28.6 ± 0.5,-33.8 ± 0.5
BrC1OCC2=C1C2>>BrC12COC=C1C2,36.8 ± 0.6,-9.2 ± 0.5
BrC1OCC2=C1C2>>Br.C1=C2C=C2CO1,47.3 ± 0.5,38.3 ± 0.5
BrC1OCC2=C1C2>>O=CC1C/C1=C\Br,53.2 ± 2.1,-35.9 ± 0.5